Calculated relative energies of isomers, kcal/mol (electronic energies, gas phase; best shapes found; from a machine-learned potential, ±0.4 kcal/mol)

isomer,energy
CC1(C)CCC(O)CC1,0.0
CCC(C)(C)CCC=O,13.1
CCC(O)CC=C(C)C,17.8